Isomers, calculated energies in kcal/mol (gas phase, no zero-point energy; best shapes found; from a machine-learned potential)

O=C1CCC(C(=O)O)C(=O)O1 < O=C=C(CCC(=O)O)C(=O)O < O=C(O)C1=CCC(O)OC1=O < O=C(O)C1CC=C(O)OC1=O < C=C(O)OC(=O)C(=C)C(=O)O
0.0, 9.2 ± 0.4, 16.1 ± 0.4, 16.6 ± 0.4, 36.7 ± 0.4

C#CC1=CCC(C)(O)C1=O < C#CC(=C=O)CCC(C)=O < C#CC(=C=O)CCC(=C)O < CC12C=C=C(CC1)C(=O)O2
0.0, 13.4 ± 0.4, 25.9 ± 0.4, 27.9 ± 0.4

OC1=CC(Br)CC1 < O=C[C@H]1C[C@H](Br)C1 < O[C@@H]1[C@@H]2C[C@@H](Br)[C@H]12
0.0, 17.0 ± 0.5, 36.1 ± 0.5

C=CC(=O)C(=O)O < C=C=C(O)C(=O)O < O=C(O)C1=CCO1 < C=CC1(O)OC1=O
0.0, 20.0 ± 0.3, 26.9 ± 0.3, 31.0 ± 0.3

O=C1CCCC1C(F)(F)F < C[C@@H]1C[C@H](C(F)(F)F)C1=O < CCCC(C(=O)F)=C(F)F < CCCC(=C=O)C(F)(F)F < C[C@@H]1C[C@@]1(C=O)C(F)(F)F < C[C@@H]1C[C@]1(C=O)C(F)(F)F
0.0, 17.9 ± 0.7, 18.9 ± 0.7, 22.2 ± 0.7, 24.1 ± 0.7, 24.7 ± 0.7

N/N=C1\CCOC1 < NNC1=COCC1 < C=[O+][CH-]/C(C)=N\N < NNC1=C[OH+]C[CH-]1
0.0, 10.2 ± 0.5, 59.2 ± 2.1, 82.2 ± 0.5

CP(C)C1(C)COC1=O < C=C(C(=O)OC)P(C)C < COCC(=C=O)P(C)C < COCC1=C(O)CP1C
0.0, 4.4 ± 0.7, 24.5 ± 0.6, 28.3 ± 0.6

C=C(CC)C(=O)F < C/C=C(/C=O)CF < CCC(=C=O)CF < O=CC1(CF)CC1 < OC1=C(CF)CC1 < C[C@@H]1C(=O)[C@@H]1CF < CCC1=C(O)C1F
0.0, 18.4 ± 0.5, 21.6 ± 0.5, 25.1 ± 0.5, 32.6 ± 0.5, 41.2 ± 0.5, 52.6 ± 0.5

N#CC=C=CCCO < N=C=C/C=C1\CCO1 < N=C=CC#CCCO < N[C]C=C=C=CCO
0.0, 16.6 ± 0.6, 21.9 ± 0.6, 56.5 ± 0.6

C=C(C)C(=O)O < CC1COC1=O < C/C(C=O)=C\O < C=C(C=O)CO < CC(=C=O)CO < CC1=C(O)OC1
0.0, 10.8 ± 0.2, 17.2 ± 0.2, 25.3 ± 0.2, 28.2 ± 0.2, 43.3 ± 0.3